Calculated reactions, lowest barriers found (electronic energies, gas phase; reactants and products apart; closed-shell steps only)

Start: C=C(C)N/C=C1\CC1C
* CC1=NC[C@]2(C1)C[C@@H]2C, energy change -30.3 ± 0.6 kcal/mol   barrier 74.3 ± 0.6 kcal/mol


Start: CC[C@H]1OC[C@H]1CO
* C=CCO.CCC=O, energy change 5.0 ± 0.3 kcal/mol   barrier 64.1 ± 0.3 kcal/mol
* C=O.CC/C=C\CO, energy change 13.0 ± 0.3 kcal/mol   barrier 64.1 ± 0.3 kcal/mol
* C=C(CO)C(O)CC, energy change -10.6 ± 0.3 kcal/mol   barrier 90.2 ± 0.3 kcal/mol
* CC[C@@H]1C[C@H](O)CO1, energy change -21.5 ± 0.3 kcal/mol   barrier 92.9 ± 0.4 kcal/mol
* CC[C@H]1OCC[C@H]1O, energy change -20.2 ± 0.3 kcal/mol   barrier 93.0 ± 0.4 kcal/mol


Start: BC(CC)CP.OCC1=C(S)C1
* CCC(BC/C(S)=C/CO)CP, energy change -64.7 ± 0.8 kcal/mol   barrier 13.2 ± 0.8 kcal/mol


Start: C[C@H](O)C1=C[C@@](C)(Br)N1
* C/C(Br)=C\C(=N)C(C)O, energy change -17.3 ± 0.6 kcal/mol   barrier 34.1 ± 0.7 kcal/mol
* C[C@@H]1O[C@@]12C[C@@](C)(Br)N2, energy change -0.4 ± 0.6 kcal/mol   barrier 53.2 ± 0.6 kcal/mol
* C=CC1=CC(C)(Br)N1.O, energy change 10.7 ± 0.6 kcal/mol   barrier 70.2 ± 0.7 kcal/mol


Start: O=C1CNOC(O)C1=O
* O=C=C(O)CNOC=O, energy change 8.1 ± 0.7 kcal/mol   barrier 36.2 ± 0.7 kcal/mol
* O=C/C([O-])=C(/O)C[NH+]=O, energy change 29.1 ± 2.1 kcal/mol   barrier 50.7 ± 0.7 kcal/mol
* O=CC(=O)C(=O)CNO, energy change 9.0 ± 0.7 kcal/mol   barrier 53.2 ± 0.6 kcal/mol
* O=C1C[NH2+]OC(O)=C1[O-], energy change 46.0 ± 0.6 kcal/mol   barrier 55.0 ± 0.6 kcal/mol
* C=NOC(O)C(O)=C=O, energy change 23.0 ± 0.6 kcal/mol   barrier 59.0 ± 0.6 kcal/mol
* N=CC(=O)C(=O)C(O)O, energy change -29.8 ± 0.7 kcal/mol   barrier 61.5 ± 0.6 kcal/mol
* O=C1C(O)=CNOC1O, energy change -5.0 ± 0.6 kcal/mol   barrier 72.0 ± 0.6 kcal/mol


Start: C=C(ON)/C(F)=C\O
* C/C(ON)=C(/F)C=O, energy change -7.1 ± 0.6 kcal/mol   barrier 24.1 ± 0.6 kcal/mol
* NOC1=C(F)C(O)C1, energy change 10.2 ± 0.6 kcal/mol   barrier 56.1 ± 0.6 kcal/mol


Start: C1=CNC1.CONC1CO1
* CONC(O)CN1C=CC1, energy change -38.5 ± 0.7 kcal/mol   barrier 46.7 ± 0.7 kcal/mol


Start: C=C(CC)SO.CC(Br)C=C=N
* CC[C@]1(SO)CC(=N)[C@@H]1[C@@H](C)Br, energy change -29.1 ± 0.8 kcal/mol   barrier 28.3 ± 0.8 kcal/mol
* CC[C@](C)(NC#C[C@@H](C)Br)SO, energy change -7.3 ± 0.8 kcal/mol   barrier 42.0 ± 0.8 kcal/mol